Isomers by computed energy, kJ/mol (gas phase, no zero-point energy; best shapes found; from a machine-learned potential)

| isomer | energy |
|---|---|
| CCC(N)/C=C\C=O | 0 |
| CCC(=N)/C=C\CO | 5 ± 2 |
| CCNC1C=CCO1 | 25 ± 2 |
| CCC1C=CCON1 | 136 ± 2 |
| C=CCC(CC)N=O | 188 ± 2 |

---

| isomer | energy |
|---|---|
| CNNCC(N)P(C)O | 0 |
| CN[NH+](CCN)P(C)[O-] | 8 ± 3 |
| C[NH2+]N[CH-]C(N)P(C)O | 285 ± 3 |

---

| isomer | energy |
|---|---|
| C=C1CC[C@H]1[Si@@H](F)CC | 0 |
| C[C@]12CC[C@H]1[SiH2][C@H](F)C2 | 172 ± 3 |
| F[C@@H]1CC[C@@H]2CC[C@H]2[SiH2]1 | 180 ± 3 |
| C=C1CC[C@H]1[SiH2][C@@H](C)F | 239 ± 3 |
| C#C[C@@H](CC)[SiH2][C@@H](C)F | 270 ± 3 |

---

| isomer | energy |
|---|---|
| O/C=C\C[OH+][SiH3] | 0 |
| OC/C=C\[OH+][SiH3] | 10 ± 2 |
| OCC([SiH3])C=[OH+] | 37 ± 2 |

---

| isomer | energy |
|---|---|
| C=C(Cl)C(=N)SC | 0 |
| CSC1=C(Cl)CN1 | 95 ± 2 |
| CS/C(Cl)=C1/CN1 | 140 ± 2 |
| CSC1=[NH+][CH-]C1Cl | 229 ± 2 |

---

| isomer | energy |
|---|---|
| CCN1CCCC1Cl | 0 |
| C=C(C)N(CC)CCl | 67 ± 2 |
| C=CCN(CC)CCl | 89 ± 2 |
| CCN(CCl)C1CC1 | 107 ± 2 |

---

| isomer | energy |
|---|---|
| O=NC1SC1=O | 0 |
| O=CC(=S)N=O | 22 ± 2 |
| O=NC1OC1=S | 79 ± 2 |
| O=[N+]=CC(=O)[S-] | 87 ± 9 |

---

| isomer | energy |
|---|---|
| CC#CC1NCSC=C1O | 0 |
| C/C=C1\C2C(O)=CSCN12 | 19 ± 3 |
| C=N[C@H](C#CC)[C@@H](O)C=S | 68 ± 3 |

---

| isomer | energy |
|---|---|
| CSN1COCC1C(C)C | 0 |
| CSN(C)C(C=O)C(C)C | 16 ± 3 |
| CC(C)C1COCSN1C | 17 ± 3 |

---

| isomer | energy |
|---|---|
| C=C(Cl)OC(=S)C(C)N | 0 |
| C=C(Cl)O/C(=C/C)SN | 69 ± 3 |
| CC([C]SN)CC(=O)Cl | 104 ± 3 |